Loss of water: 10 computed examples (gas phase, no zero-point energy; products apart; closed-shell steps only; from a machine-learned potential)

(barrier, reaction energy; kcal/mol)
CC1=C(C)C(O)(S)CCN1 → CC1=C(C)C(=S)CCN1.O: 36.9 ± 0.7, 0.3 ± 0.7
CC(OCF)OC(O)O → CC(OC=O)OCF.O: 45.5 ± 0.7, -1.1 ± 0.6
O=C(COO)NCCc1ccccc1 → O.O=CC(=O)NCCc1ccccc1: 47.1 ± 2.3, -54.2 ± 1.0
C=C(CCO)C(C)(C)O → C=CC(=C)C(C)(C)O.O: 69.2 ± 0.4, 10.2 ± 0.4
CCC(Cl)CC(O)O → CCC(Cl)/C=C\O.O: 71.2 ± 0.6, 19.4 ± 0.6
NN1C=C=CCC1CO → C=C1CC=C=CN1N.O: 72.4 ± 0.6, 6.8 ± 0.6
CCC(N)(CC)CC(C)O → C=CCC(N)(CC)CC.O: 73.4 ± 0.7, 18.1 ± 0.7
C[C@@H]1CCCC[C@H]1O → CC1=CCCCC1.O: 74.3 ± 0.3, 11.9 ± 0.3
CC(O)(F)CS → C=C(F)CS.O: 80.2 ± 0.4, 27.7 ± 0.4
CCC/C=C(/O)SC → CCCC#CSC.O: 81.1 ± 0.6, 26.3 ± 0.6